Calculated reaction path (gas phase, electronic energies; from a machine-learned potential, ±2 kJ/mol)

O=C=NCCCl.[OH-] → O=C=NCCO.[Cl-] (substitution at carbon)

Start (Å)
C 0.627 -0.062 0.077
N 0.758 -1.339 -0.601
C 0.365 -2.464 -0.572
O 0.073 -3.606 -0.674
C -0.792 0.265 0.449
Cl -1.456 -0.922 1.650
H 0.938 0.772 -0.560
H 1.260 -0.078 0.963
H -0.810 1.266 0.866
H -1.447 0.220 -0.413
O 0.318 2.633 -0.401
H 0.407 3.534 -0.721

Saddle point (Å), 29 kJ/mol above the start
C 0.833 0.016 0.165
N 0.857 -1.247 -0.542
C 0.358 -2.332 -0.442
O -0.017 -3.448 -0.502
C -0.553 0.563 0.354
Cl -1.380 -0.893 1.637
H 1.377 0.748 -0.423
H 1.307 -0.122 1.136
H -0.675 1.379 1.035
H -1.268 0.441 -0.434
O 0.065 2.250 -0.897
H -0.665 2.865 -1.022

Product (Å), -175 kJ/mol from the start
C 0.750 0.025 0.254
N 0.672 -0.949 -0.835
C 0.026 -1.911 -1.133
O -0.527 -2.863 -1.556
C -0.388 1.012 0.159
Cl -0.361 -0.212 3.374
H 1.703 0.539 0.150
H 0.687 -0.469 1.225
H -0.289 1.726 0.971
H -1.336 0.489 0.297
O -0.371 1.743 -1.068
H -0.325 1.093 -1.773

Changing bonds at start, saddle and product (Å; atoms numbered as listed): C5–Cl6 1.81, 2.11, 3.44; C5–O11 2.75, 2.19, 1.43


C=C(C)C(=O)C(O)O → C=C(C)C(=O)C=O.O (loss of water)

Start (Å)
C 1.255 -1.041 -0.706
C 0.331 -0.101 -0.930
C 0.110 0.546 -2.263
C -0.543 0.368 0.166
O -1.369 1.243 -0.010
C -0.430 -0.231 1.578
O -1.506 0.172 2.342
O 0.801 0.245 2.083
H 1.895 -1.388 -1.506
H 1.412 -1.465 0.274
H -0.912 0.392 -2.604
H 0.260 1.622 -2.191
H 0.798 0.139 -3.000
H -0.436 -1.323 1.556
H -1.846 0.976 1.923
H 0.755 0.148 3.039

Saddle point (Å), 188 kJ/mol above the start
C 1.350 -1.021 -0.773
C 0.381 -0.114 -0.953
C 0.071 0.538 -2.264
C -0.432 0.314 0.199
O -1.224 1.242 0.127
C -0.249 -0.398 1.546
O -1.275 0.297 2.487
O 0.841 -0.050 2.214
H 1.964 -1.342 -1.603
H 1.574 -1.426 0.204
H -0.969 0.375 -2.542
H 0.214 1.616 -2.193
H 0.715 0.145 -3.046
H -0.544 -1.454 1.528
H -1.607 1.044 1.938
H -0.237 0.535 2.882

Product (Å), 39 kJ/mol from the start
C 1.693 -1.107 -1.212
C 0.708 -0.208 -1.063
C 0.200 0.643 -2.187
C 0.027 -0.010 0.230
O -0.898 0.782 0.334
C 0.400 -0.743 1.526
O -2.213 0.786 2.907
O 1.412 -1.370 1.707
H 2.156 -1.235 -2.181
H 2.049 -1.706 -0.391
H -0.853 0.445 -2.375
H 0.281 1.700 -1.937
H 0.768 0.448 -3.094
H -0.358 -0.594 2.310
H -1.947 1.012 2.009
H -2.849 1.453 3.164

Bond lengths, start to saddle to product (Å; atoms in order): C6–O7 1.38, 1.56, 3.33; O8–H16 0.96, 1.40, 5.32; O7–H16 2.37, 1.14, 0.96


C=C[C@@H]1C=CC[C@@H]1F → C[C@@H]1[C@@H]2C=C[C@H](F)[C@H]12

Start (Å)
C -1.888 -0.085 1.237
C -1.318 -0.929 0.378
C -0.331 -0.621 -0.718
C 1.020 -1.199 -0.345
C 1.856 -0.253 0.090
C 1.221 1.109 0.039
C 0.072 0.847 -0.931
F -0.966 1.751 -0.801
H -2.552 -0.463 2.001
H -1.726 0.980 1.199
H -1.542 -1.987 0.473
H -0.708 -1.050 -1.649
H 1.232 -2.258 -0.375
H 2.856 -0.431 0.457
H 1.889 1.893 -0.316
H 0.838 1.408 1.017
H 0.442 0.946 -1.952

Saddle point (Å), 190 kJ/mol above the start
C -1.185 0.174 1.261
C -1.067 -0.872 0.328
C -0.421 -0.593 -0.992
C 0.805 -1.244 -0.413
C 1.641 -0.295 0.145
C 1.038 0.971 0.067
C 0.063 0.857 -1.095
F -0.963 1.789 -1.069
H -1.365 -0.099 2.294
H -1.710 1.064 0.936
H -1.211 -1.907 0.601
H -0.862 -1.004 -1.893
H 0.956 -2.312 -0.405
H 2.522 -0.526 0.725
H 1.542 1.903 0.277
H 0.020 0.751 1.082
H 0.589 1.000 -2.040

Product (Å), 11 kJ/mol from the start
C -1.201 0.027 1.401
C -0.816 -0.906 0.285
C -0.333 -0.463 -1.074
C 0.610 -1.190 -0.135
C 1.624 -0.176 0.259
C 1.397 1.003 -0.323
C 0.209 0.936 -1.246
F -0.731 1.919 -0.912
H -1.211 -0.511 2.349
H -2.196 0.430 1.226
H -1.447 -1.784 0.219
H -0.741 -0.962 -1.940
H 0.908 -2.211 -0.319
H 2.413 -0.376 0.970
H 1.945 1.919 -0.157
H -0.516 0.866 1.488
H 0.478 1.134 -2.285

Bond lengths, start to saddle to product (Å; atoms in order): C6–H16 1.09, 1.45, 2.64; C1–H16 3.12, 1.35, 1.09; C2–C4 2.46, 2.05, 1.51